Isomers, calculated energies in kcal/mol (gas phase, no zero-point energy; best shapes found; ±0.6 kcal/mol)

O=C=NCC/N=C\F < O=C=N/C=N\CCF < O=C1N[C@H](F)N2C[C@H]12 < OC1=N[C@H](F)N2C[C@H]12 ≈ O=C=NC(F)N1CC1 < O=C(/N=C/F)N1CC1 < C=[N+]([CH2-])C(F)N=C=O
0, 3, 4, 16, 16, 22, 47

BC(=C)CNC < BCNCC=C < CNCC1BC1 < [BH3-]C(=C)/C=[NH+]/C < [BH2-]=C(C)C[NH+]=C
0, 5, 13, 14, 27

C=C[Si@]12CCC[C@@]1(C)S2 < C=C[Si]1(C)CCCC1=S < C=C1SCC[Si]12CCC2 < C=C[Si]1(C(C)=S)CCC1 < C=C[Si]1(C(=C)S)CCC1
0, 10, 12, 29, 30

C=C(C)C(=C)CCF < CC1=C(CCF)CC1 < CCC(C)=C=CCF < C=C=C(CC)CCF
0, 7, 13, 15

C/C(S)=C/C1=CNB[SiH2]C1 < C=C1/C=C(/S)C[SiH2]BNC1 ≈ C/C(S)=C\C1=C[SiH2]BNC1 < C=C(S)/C=C1/CNB[SiH2]C1 < C=C1S[C@H]1[C@@H]1CNB[SiH2]C1 ≈ SC1=CC2(CNB[SiH2]C2)C1 < C/C(S)=C\[C@]12CNB[Si@H]1C2
0, 4, 4, 5, 12, 12, 15

COC1CCC(=O)N1 < CCC(N=C=O)OC < CO/C=C\CC(N)=O < CCC(=O)/N=C\OC < COC(=N)CCC=O < COC1CC=C(O)N1 < COC(N)CC=C=O
0, 12, 15, 19, 20, 28, 36

CCCC1CCOP1 < C=CC(CCC)PO < CCC/C=P\OCC < CCCC(=P)CCO
0, 7, 12, 27

C#C/C(=C\C=S)CCC < CCCC1=C=CSC=C1 < CC/C=C1/C2=CSCC21 < CCCC1=CC2SC=C12 < CCCC1=CCSC#C1
0, 1, 22, 23, 24

CNC(C)C(C)=S < C=C(S)C(C)NC < C[C@H]1N(C)[C@]1(C)S < C=C([S-])C(C)[NH2+]C ≈ C[C@H]1N(C)[C@@]1(C)S
0, 2, 12, 13, 13

C=NC1(Cl)NCCC/C1=N\O ≈ ON1CNC2(Cl)NCCC=C12 < C/N=C(Cl)/C(CCC=N)=N/O < C=N/C(Cl)=C(/CCC=N)NO < C=NC(Cl)(N=C)/C(CC)=N/O
0, 0, 6, 21, 22